Easiest reactions found, calculated (gas phase, no zero-point energy; relative to separate molecules; machine-learned potential)

{
  "reactant": "C=CC(C)=O.CC(=O)O",
  "reactions_kj_mol": [
    {
      "product": "CC(=O)CCOC(C)=O",
      "barrier": 120,
      "reaction_energy": -61,
      "error": 2,
      "type": "addition"
    },
    {
      "product": "CC1=CCOC(C)(O)O1",
      "barrier": 131,
      "reaction_energy": 3,
      "error": 2,
      "type": "[4+2] cycloaddition"
    },
    {
      "product": "CC(=O)OC(C)C(C)=O",
      "barrier": 154,
      "reaction_energy": -66,
      "error": 2,
      "type": "addition"
    },
    {
      "product": "C=C(O)OC(C)C(C)=O",
      "barrier": 194,
      "reaction_energy": 59,
      "error": 2,
      "type": "addition"
    },
    {
      "product": "C=C(O)OCCC(C)=O",
      "barrier": 198,
      "reaction_energy": 48,
      "error": 2,
      "type": "addition"
    },
    {
      "product": "C/C(O)=C/CCC(=O)O",
      "barrier": 205,
      "reaction_energy": -69,
      "error": 2,
      "type": "addition"
    },
    {
      "product": "C=C=C(C)OC(C)(O)O",
      "barrier": 219,
      "reaction_energy": 121,
      "error": 2,
      "type": "addition"
    },
    {
      "product": "CC(=O)CCCC(=O)O",
      "barrier": 313,
      "reaction_energy": -99,
      "error": 2,
      "type": "addition"
    }
  ]
}

* * *

{
  "reactant": "CC(=O)/C=C\\CC(=O)O.CN",
  "reactions_kj_mol": [
    {
      "product": "CNC(CCC(=O)O)C(C)=O",
      "barrier": 214,
      "reaction_energy": -77,
      "error": 3,
      "type": "addition"
    }
  ]
}